Calculated reactions, lowest barriers found (gas phase, electronic energies; reactants and products apart; closed-shell steps only; machine-learned potential)

reaction, barrier, reaction energy (kcal/mol)
CC(=O)CCF.c1cc[nH]c1 >> CC(O)(CCF)n1cccc1  48.4 ± 0.8  -10.7 ± 0.8
CC(=O)CCF.c1cc[nH]c1 >> C[C@]1(F)CC[C@@H]2C=CN[C@@H]2O1  57.6 ± 0.8  -14.3 ± 0.8
CC(=O)CCF.c1cc[nH]c1 >> CC(=O)C[C@H](F)[C@@H]1C=CCN1  67.4 ± 0.8  1.3 ± 0.8
CC(=O)CCF.c1cc[nH]c1 >> CC(=O)C[C@H](F)[C@H]1C=CCN1  72.2 ± 0.8  0.1 ± 0.8
CC(=O)CCF.c1cc[nH]c1 >> C.O=C(CCF)n1cccc1  78.4 ± 0.8  -7.8 ± 0.8
CC(=O)CCF.S >> CC(O)(S)CCF  38.6 ± 0.5  -8.8 ± 0.5
CC(=O)CCF.S >> CC(=O)CCS.F  65.4 ± 0.5  -9.4 ± 0.5
CC(=O)CCF.S >> CC(=O)S.CCF  69.0 ± 0.5  -3.6 ± 0.5
CC(=O)CCF.S >> C.O=C(S)CCF  70.1 ± 0.5  -4.1 ± 0.5
C=CCCF.CS >> CSCCCCF  46.6 ± 0.5  -23.4 ± 0.5
C=CCCF.CS >> CCC(S)CCF  78.7 ± 0.6  -25.5 ± 0.5
C=CCCF.CS >> CC(CS)CCF  86.2 ± 0.5  -25.0 ± 0.5
C=C=C(C)C(=O)C(C)CC >> C=C[C@]1(C)C[C@@H](CC)C1=O  57.1 ± 2.0  -5.0 ± 0.4
C[SiH2]/C(C)=C(\C)C(C)(O)ON >> C[SiH2]C(C)/C(C)=C(\C)O.N=O  53.0 ± 0.8  30.1 ± 0.8
C[SiH2]/C(C)=C(\C)C(C)(O)ON >> C=C([SiH2]C)/C(C)=C(\C)O.NO  62.9 ± 0.8  18.6 ± 0.8
C[SiH2]/C(C)=C(\C)C(C)(O)ON >> C[SiH2][C@]1(C)NO[C@](C)(O)[C@H]1C  68.4 ± 2.1  -17.0 ± 0.8
C[SiH2]/C(C)=C(\C)C(C)(O)ON >> C.C=C([SiH2]C)/C(C)=C(/O)ON  76.5 ± 0.8  19.6 ± 0.8
C#CC(O)=C=C(C)Cl >> C#CC(=O)C#CC.Cl  27.9 ± 0.6  8.1 ± 0.6
C#CC(O)=C=C(C)Cl >> C#CC(=O)/C=C(/C)Cl  41.9 ± 0.6  -22.8 ± 0.6
C#CC(O)=C=C(C)Cl >> CC#CC(O)=C=CCl  43.1 ± 0.6  -1.2 ± 0.6
C#CC(O)=C=C(C)Cl >> C=C(Cl)C1=C(O)C1=C  46.1 ± 0.6  2.0 ± 0.6
C#CC(O)=C=C(C)Cl >> C#C/C(O)=C\C(=C)Cl  64.5 ± 0.6  -15.2 ± 0.6
C#CC(O)=C=C(C)Cl >> C=C1OC1=C=C(C)Cl  72.3 ± 0.6  14.9 ± 0.6
C=C/C=C/OC.CC(=O)OC(=O)CCl >> CO[C@H]1C=CC[C@@](CCl)(OC(C)=O)O1  22.1 ± 1.0  -24.1 ± 1.0
C=C/C=C/OC.CC(=O)OC(=O)CCl >> CO[C@H]1C=CC[C@](C)(OC(=O)CCl)O1  23.2 ± 1.0  -19.3 ± 1.0
C=C/C=C/OC.CC(=O)OC(=O)CCl >> C=CCC(OC)OC(=C)OC(=O)CCl  43.1 ± 1.0  6.5 ± 1.0
C=C/C=C/OC.CC(=O)OC(=O)CCl >> C=C=C[C@H](OC)[C@](O)(CCl)OC(C)=O  49.1 ± 1.0  5.3 ± 1.0
C=C/C=C/OC.CC(=O)OC(=O)CCl >> CO/C=C/CCO/C(=C\Cl)OC(C)=O  51.0 ± 1.0  9.3 ± 1.0
C[C@]1(S)CC(=O)C[C@@H](O)O1 >> C=C(O)CC(C)(S)OC=O  38.6 ± 0.7  9.3 ± 0.7
C[C@]1(S)CC(=O)C[C@@H](O)O1 >> CC(=S)CC(=O)CC(O)O  43.1 ± 0.7  5.7 ± 0.7
C[C@]1(S)CC(=O)C[C@@H](O)O1 >> CC(O)(S)CC(=O)CC=O  47.9 ± 0.7  8.1 ± 0.7
C[C@]1(S)CC(=O)C[C@@H](O)O1 >> C[C@]12C[C@](O)(C[C@@H](O)O1)S2  53.8 ± 0.7  11.5 ± 0.7
C[C@]1(S)CC(=O)C[C@@H](O)O1 >> CC1=CC(=O)CC(O)O1.S  57.0 ± 0.7  10.1 ± 0.7
C[C@]1(S)CC(=O)C[C@@H](O)O1 >> CC(O)(S)CC(=O)/C=C/O  65.8 ± 0.7  9.7 ± 0.7
C[C@]1(S)CC(=O)C[C@@H](O)O1 >> C[C@]1(S)CC(O)=C[C@@H](O)O1  71.1 ± 0.7  8.7 ± 0.7
C[C@]1(S)CC(=O)C[C@@H](O)O1 >> C[C@]1(S)C=C(O)C[C@@H](O)O1  71.8 ± 0.7  8.3 ± 0.7
C[C@]1(S)CC(=O)C[C@@H](O)O1 >> CC(=O)CC(O)OC(C)=S  78.0 ± 0.7  -0.1 ± 0.7
C/C(=N\CN)C([SiH3])S >> C=C([N-]C[NH3+])C([SiH3])S  40.9 ± 0.6  38.4 ± 0.6
C/C(=N\CN)C([SiH3])S >> C/C(NCN)=C(/[SiH3])S  51.5 ± 0.6  -0.5 ± 0.6
C/C(=N\CN)C([SiH3])S >> C/C(C[SiH2]S)=N\CN  68.6 ± 0.6  -26.9 ± 0.6
CC(=O)OC(=O)CS.NN >> CC(O)(NN)OC(=O)CS  33.0 ± 0.7  -10.2 ± 0.7
C[C@H]1CCN[C@H]1[C@H](C)N >> C=C[C@@H]1NCC[C@@H]1C.N  77.7 ± 0.6  16.5 ± 0.6
C[C@H]1CCN[C@H]1[C@H](C)N >> C[C@H]1[CH-]C[NH2+][C@H]1[C@H](C)N  78.2 ± 0.6  68.2 ± 0.6
C[C@H]1CCN[C@H]1[C@H](C)N >> C.C[C@H]1CCN[C@H]1C=N  84.9 ± 2.1  14.4 ± 0.6
C[C@H]1CCN[C@H]1[C@H](C)N >> C=N[C@H](C(C)C)[C@H](C)N  112.6 ± 0.6  11.5 ± 0.6
FCc1ccc(C(F)(F)F)cc1.O=[O+][O-] >> FC[C@]12C=CC(C(F)(F)F)=C[C@H]1OOO2  13.2 ± 1.1  -23.5 ± 1.1
FCc1ccc(C(F)(F)F)cc1.O=[O+][O-] >> OOOc1cc(C(F)(F)F)ccc1CF  34.1 ± 2.3  -43.9 ± 1.1
FCc1ccc(C(F)(F)F)cc1.O=[O+][O-] >> OOOc1cc(CF)ccc1C(F)(F)F  35.7 ± 2.3  -42.5 ± 1.1